Lowest calculated barriers found (gas phase, electronic energies; products apart; closed-shell steps only; from a machine-learned potential, ±0.6 kcal/mol)

From CCC(C)(F)C#CCF
* C=C(C#CCF)CC.F, ΔE +12.8 kcal/mol   barrier 59.7 kcal/mol  (loss of hydrogen fluoride)
* C/C=C(/C)C#CCF.F, ΔE +9.8 kcal/mol   barrier 59.8 kcal/mol  (loss of hydrogen fluoride)
* C/C=C(\C)C#CCF.F, ΔE +11.5 kcal/mol   barrier 60.4 kcal/mol  (loss of hydrogen fluoride)
* C=C.CC(F)=C=CCF, ΔE +29.4 kcal/mol   barrier 60.5 kcal/mol  (loss of ethylene)
* CCC(C)=C=C(F)CF, ΔE +1.3 kcal/mol   barrier 62.7 kcal/mol  ([1,3] shift of a group)
* CCC(C)=C=C=CF.F, ΔE +20.2 kcal/mol   barrier 68.0 kcal/mol  (loss of hydrogen fluoride)
* CCC1(C)C(F)=C1CF, ΔE +24.7 kcal/mol   barrier 73.2 kcal/mol
* C#CCF.C/C=C(/C)F, ΔE +25.3 kcal/mol   barrier 101.1 kcal/mol

* * *

From CC(=O)C(O)(O)NO
* CC(=O)C(=O)NO.O, ΔE -0.1 kcal/mol   barrier 38.7 kcal/mol  (loss of water)
* C[C@@]1(O)O[C@]1(O)NO, ΔE +20.6 kcal/mol   barrier 44.2 kcal/mol
* CC(=O)NC(=O)O.O, ΔE -61.9 kcal/mol   barrier 54.2 kcal/mol  (loss of water)
* CC(=O)/C(O)=N\O.O, ΔE +7.7 kcal/mol   barrier 56.5 kcal/mol  (loss of water)

* * *

From CC(CON)C(=O)Cl
* CC1CONC1=O.Cl, ΔE +0.2 kcal/mol   barrier 12.1 kcal/mol  (loss of hydrogen chloride)
* CC(=C=O)CON.Cl, ΔE +29.5 kcal/mol   barrier 45.6 kcal/mol  (loss of hydrogen chloride)
* C/C(CON)=C(/O)Cl, ΔE +14.0 kcal/mol   barrier 78.8 kcal/mol  ([1,3] hydrogen shift)